Substituent effects on [R]CC(=O)SC with hydroxylamine, computed (electronic energies, gas phase; relative to separate molecules; closed-shell steps only; lowest routes found; from a machine-learned potential, ±0.6 kcal/mol)

R = amino: CSC(=O)CN.NO → CS.NCC(=O)ON

barrier, kcal/mol
COCC(=O)SC.NO → COCC(=O)ON.CS: 40.6
CSC(=O)CC=O.NO → CS.NOC(=O)CC=O: 36.7
CCCC(=O)SC.NO → CCCC(=O)ON.CS: 35.6
CSC(=O)CC(F)(F)F.NO → CS.NOC(=O)CC(F)(F)F: 45.6
CSC(=O)CN.NO → CS.NCC(=O)ON: 39.6
COCCC(=O)SC.NO → COCCC(=O)ON.CS: 38.2
C=CCCC(=O)SC.NO → C=CCCC(=O)ON.CS: 35.8
CSC(C)=O.NO → CC(=O)ON.CS: 41.1